Calculated reactions, lowest barriers found (electronic energies, gas phase; products apart; machine-learned potential, ±4 kJ/mol)

Reactant: NC(O)(CCF)C(F)F
Product: N.O=C(CCF)C(F)F
Barrier: 179 kJ/mol
Reaction energy: 61 kJ/mol

Reactant: NC(O)(CCF)C(F)F
Product: N=C(CCF)C(F)F.O
Barrier: 252 kJ/mol
Reaction energy: 65 kJ/mol

Reactant: NC(O)(CCF)C(F)F
Product: NC(CCF)=C(F)F.O
Barrier: 282 kJ/mol
Reaction energy: 103 kJ/mol

Reactant: NC(O)(CCF)C(F)F
Product: [NH3+]C(O)(CCF)[C-](F)F
Barrier: 295 kJ/mol
Reaction energy: 279 kJ/mol

Reactant: NC(O)(CCF)C(F)F
Product: CCF.NC(=O)C(F)F
Barrier: 344 kJ/mol
Reaction energy: 12 kJ/mol

Reactant: NC(O)(CCF)C(F)F
Product: CCF.N=C(O)C(F)F
Barrier: 442 kJ/mol
Reaction energy: 62 kJ/mol

---

Reactant: NC(O)(CCl)Cc1ccc(F)cc1
Product: N.O=C(CCl)Cc1ccc(F)cc1
Barrier: 164 kJ/mol
Reaction energy: 52 kJ/mol

Reactant: NC(O)(CCl)Cc1ccc(F)cc1
Product: N=C(CCl)Cc1ccc(F)cc1.O
Barrier: 230 kJ/mol
Reaction energy: 61 kJ/mol

Reactant: NC(O)(CCl)Cc1ccc(F)cc1
Product: Cc1ccc(F)cc1.NC(=O)CCl
Barrier: 307 kJ/mol
Reaction energy: 5 kJ/mol

Reactant: NC(O)(CCl)Cc1ccc(F)cc1
Product: N[C@@]1(CCl)C[C@H]2C=CC(F)=C[C@@H]2O1
Barrier: 357 kJ/mol
Reaction energy: 135 kJ/mol

Reactant: NC(O)(CCl)Cc1ccc(F)cc1
Product: O[C@@]1(CCl)C[C@@H]2C=CC(F)=C[C@H]2N1
Barrier: 383 kJ/mol
Reaction energy: 119 kJ/mol

Reactant: NC(O)(CCl)Cc1ccc(F)cc1
Product: Cc1ccc(F)cc1.N=C(O)CCl
Barrier: 428 kJ/mol
Reaction energy: 55 kJ/mol

Reactant: NC(O)(CCl)Cc1ccc(F)cc1
Product: O[C@@]1(CCl)CC2=CC=C(F)C[C@H]2N1
Barrier: 468 kJ/mol
Reaction energy: 95 kJ/mol